Computed reactions and their energies (gas phase, electronic energies; relative to separate molecules; closed-shell steps only; from a machine-learned potential, ±0.03 eV)

# C=COCCC.CSCC1CS1
* CCCO[C@H](C)[C@]1(CSC)CS1, reaction energy -1.02 eV  (addition)

---

# FC1C=CNO1.OC1(P)CC1
* F[C@H]1C[C@@H](OC2(P)CC2)NO1, reaction energy -0.76 eV  (addition)
* OC1(P[C@H]2CNO[C@H]2F)CC1, reaction energy -1.14 eV  (addition)
* F[C@H]1ONC[C@@H]1OC1(P)CC1, reaction energy -0.62 eV  (addition)